Computed reactions and their energies (electronic energies, gas phase; products apart; from a machine-learned potential, ±0.4 kcal/mol)

Reactant: C/C=C/CCC1C=C1O
Product: C/C=C/CC/C=C\[C]O
Reaction energy: 5.6 kcal/mol

Reactant: C/C=C/CCC1C=C1O
Product: C/C=C/CCCC=C=O
Reaction energy: -40.9 kcal/mol

Reactant: C/C=C/CCC1C=C1O
Product: C/C=C/CCC1CC1=O
Reaction energy: -22.7 kcal/mol

Reactant: C/C=C/CCC1C=C1O
Product: C/C=C/CC.O=C1C=C1
Reaction energy: 6.0 kcal/mol